Calculated reaction energies (gas phase, electronic energies; machine-learned potential, ±3 kJ/mol)

# C=C(/C=N/C)C(C)C

| product | reaction energy (kJ/mol) |
|---|---|
| CC(C)C1=CN(C)C1 | 84 |


# CBC1=C=C(C=C=O)CNC1

| product | reaction energy (kJ/mol) |
|---|---|
| C=NCC(BC)C#CC=C=O | 3 |